Computed barriers and reaction energies (electronic energies, gas phase; reactants and products apart; closed-shell steps only; from a machine-learned potential)

reactant: C[c:3]1oc(=N)o[cH:4]1.SC1=C[CH:2]1N=[S:1]
product: C[C:3]1([S:1]/N=[C:2]2C=C/2S)OC(=N)O[CH2:4]1
bonds: broken C2–H5; formed S1–C3, H5–C4
barrier: 25.0 ± 2.2 kcal/mol
reaction energy: -42.0 ± 2.2 kcal/mol

reactant: C[c:3]1oc(=N)o[cH:4]1.S=NC1C([SH:2])=[CH:1]1
product: C[C@H:3]1OC(=N)O[C@@H:4]1[C@H:1]1C(=[S:2])[C@@H]1N=S
bonds: broken S2–H5; formed C1–C4, H5–C3
barrier: 28.1 ± 2.2 kcal/mol
reaction energy: -33.6 ± 2.2 kcal/mol

reactant: F[CH2:4][NH:3][O:2]C=[CH2:1]
product: C([CH3:1])=[O:2].F[CH:4]=[NH:3]
bonds: broken O2–N3, C4–H5; formed C1–H5
barrier: 32.4 ± 0.5 kcal/mol
reaction energy: -35.5 ± 0.4 kcal/mol

reactant: C=CO[NH:1][CH2:2][F:3]
product: C=CO[N:1]=[CH2:2].[FH:3]
bonds: broken N1–H4, C2–F3; formed F3–H4
barrier: 52.9 ± 0.4 kcal/mol
reaction energy: +5.5 ± 0.4 kcal/mol

reactant: C=C[O:1][NH:2][CH2:3][F:4]
product: C=C[O:1][CH2:3][NH:2][F:4]
bonds: broken O1–N2, C3–F4; formed O1–C3, N2–F4
barrier: 75.0 ± 0.5 kcal/mol
reaction energy: +15.1 ± 0.4 kcal/mol

reactant: C=C[O:1][NH:2][CH2:3]F
product: C=C[O:1][CH:3](F)[NH2:2]
bonds: broken O1–N2, C3–H4; formed O1–C3, N2–H4
barrier: 76.5 ± 0.5 kcal/mol
reaction energy: -42.6 ± 0.4 kcal/mol

reactant: C[C@H](N)C1=[CH:4][C@:3]1(C)[O:2][CH3:1]
product: CC(N)C1=[C:3](C)[CH2:4]1.[CH2:1]=[O:2]
bonds: broken C1–H5, O2–C3; formed C4–H5
barrier: 43.5 ± 0.6 kcal/mol
reaction energy: +12.3 ± 0.6 kcal/mol

reactant: C[C@H](N)[C:4]1=C[C@:3]1(C)[O:2][CH3:1]
product: C[C@H](N)[C@H:4]1C=[C:3]1C.[CH2:1]=[O:2]
bonds: broken C1–H5, O2–C3; formed C4–H5
barrier: 45.4 ± 0.6 kcal/mol
reaction energy: +14.1 ± 0.6 kcal/mol

reactant: CO[C@@]1(C)[CH:1]=[C:2]1[C@H](C)[NH2:3]
product: CO[C@@]1(C)[CH2:1][C@:2]12[C@H](C)[NH:3]2
bonds: broken N3–H4; formed C1–H4, C2–N3
barrier: 75.6 ± 0.6 kcal/mol
reaction energy: -2.3 ± 0.6 kcal/mol

reactant: CO[C@@:1]1([CH3:2])C=C1[C@H:3](C)N
product: CO[C:1]1=CC/1=[C:3](/C)N.[CH4:2]
bonds: broken C1–C2, C3–H4; formed C2–H4
barrier: 89.8 ± 0.7 kcal/mol
reaction energy: +26.9 ± 0.6 kcal/mol

reactant: C[C@@H]1N=CC(=O)[C@:1]1([CH3:2])[F:3]
product: CC1N=CC(=O)[C:1]1=[CH2:2].[FH:3]
bonds: broken C1–F3, C2–H4; formed F3–H4
barrier: 59.6 ± 0.6 kcal/mol
reaction energy: +10.8 ± 0.6 kcal/mol

reactant: C[C@]1(F)C(=O)C=[N:2][C@H:1]1C
product: CC1(F)C([O-])=C[NH+:2]=[C:1]1C
bonds: broken C1–H3; formed N2–H3
barrier: 66.7 ± 0.7 kcal/mol
reaction energy: +21.7 ± 0.6 kcal/mol

reactant: C[C@:4]1(F)C(=[O:3])C=N[C@H:2]1[CH3:1]
product: C/[C:4](F)=C(\C=N/[CH:2]=[CH2:1])[OH:3]
bonds: broken C1–H5, C2–C4; formed O3–H5
barrier: 72.3 ± 0.6 kcal/mol
reaction energy: +29.1 ± 0.6 kcal/mol

reactant: C[C@@H]1N=[CH:1]C(=[O:2])[C@]1(C)F
product: C[C@@H]1N=[C:1]=C([OH:2])[C@]1(C)F
bonds: broken C1–H3; formed O2–H3
barrier: 87.4 ± 0.6 kcal/mol
reaction energy: +69.5 ± 2.1 kcal/mol

reactant: C[C@]1(F)C(=[O:2])C=N[C@H:1]1C
product: CC1(F)C([OH:2])=CN=[C:1]1C
bonds: broken C1–H3; formed O2–H3
barrier: 94.9 ± 0.6 kcal/mol
reaction energy: +9.2 ± 0.6 kcal/mol